Calculated reaction energies (gas phase, no zero-point energy; relative to separate molecules; closed-shell steps only; from a machine-learned potential)

CC(C)=C1C(=O)[CH:3]([CH3:4])[O:2]C=[CH:1]1 → CC(C)=C(C(=O)[CH:3]=[CH2:4])[CH2:1]C=[O:2] (rearrangement): broken O2–C3, C4–H5; formed C1–H5; energy change 0.49 ± 0.02 eV

CC1OC=C[C:3](=[C:2](C)[CH3:1])C1=O → C[C@H]1OC=C[C@:3]2(C1=O)[CH2:1][C@@H:2]2C (rearrangement): broken C1–H4; formed C1–C3, C2–H4; energy change 0.37 ± 0.02 eV

CC(=C1C=[CH:2]OC(C)C1=O)[CH3:1] → CC(C1=C[CH2:2]OC(C)C1=O)=[CH2:1] ([1,5] hydrogen shift): broken C1–H3; formed C2–H3; energy change 0.25 ± 0.02 eV

CC(C)=C1C=CO[CH:1]([CH3:2])[C:3]1=O → CC(C)=C(/C=C\O[CH:1]=[CH2:2])[CH:3]=O (rearrangement): broken C1–C3, C2–H4; formed C3–H4; energy change 1.25 ± 0.02 eV


BrC[C@H]1OC[C@@H:1]2[O:2][C@@H:3]2O1 → BrCC1OC[C:1](=[O:2])[CH2:3]O1 (rearrangement): broken C1–H4, O2–C3; formed C3–H4; energy change -0.71 ± 0.03 eV

BrC[C@H]1OC[C@@H:1]2[O:2][C@@H:3]2O1 → BrCC1OC[CH2:1][C:3](=[O:2])O1 (rearrangement): broken C1–O2, C3–H4; formed C1–H4; energy change -1.52 ± 0.03 eV


CC(c1ccc(F)cc1)=[C:1]=O.C[S+](C)[CH2-:2] → C/C(c1ccc(F)cc1)=[C:1](\[O-])[CH2:2][S+](C)C (addition): formed C1–C2; energy change -1.31 ± 0.05 eV

CC(=C=O)c1ccc(F)c[cH:1]1.C[S+](C)[CH2-:2] → C/C([C-]=O)=C1\C=CC(F)=C[CH:1]1[CH2:2][S+](C)C (addition): formed C1–C2; energy change 0.66 ± 0.05 eV